[3,3] sigmatropic shift, calculated barrier (electronic energies, gas phase; closed-shell steps only)

(barrier; kJ/mol)
CCC/C=C\COS(C)(=O)=O | C=CC(CCC)OS(C)(=O)=O | 145 ± 3
CC(C)(C)C/C=C/CON=O | C=CC(CC(C)(C)C)ON=O | 186 ± 3
O=NOC/C=C\CF | C=CC(CF)ON=O | 204 ± 2
CSC/C=C\CN=[N+]=[N-] | C=CC(CSC)N=[N+]=[N-] | 116 ± 3
CC(C)(C)C/C=C/CN[N+](=O)[O-] | C=CC(CC(C)(C)C)O[N+](=N)[O-] | 186 ± 4
CSC/C=C/CN=[N+]=[N-] | C=CC(CSC)N=[N+]=[N-] | 111 ± 3
O=NOC/C=C/CBr | C=CC(CBr)ON=O | 197 ± 2
C=C=CN(F)C(=C)CF | C#CCC/C(CF)=N/F | 120 ± 3
C=C[C@H](C)[C@](F)(C=C)C=N | C/C=C/CC/C=C(\F)C=N | 138 ± 3
C#COC(N)C=N | N/C=C/NC=C=O | 88 ± 2
C/C=N/CC/C=C/S | C=C[C@H](S)[C@@H](C)N=C | 151 ± 2
O=[N+]([O-])NC/C=C\CC(F)(F)F | C=CC(CC(F)(F)F)O[N+](=N)[O-] | 200 ± 4
O=[N+]([O-])NC/C=C/Cc1ccccc1 | C=CC(Cc1ccccc1)O[N+](=N)[O-] | 179 ± 4
C/C=C/CN[N+](=O)[O-] | C=CC(C)O[N+](=N)[O-] | 180 ± 2
C#CCSC(=N)C(C)F | C=C=CNC(=S)C(C)F | 134 ± 3